Lowest calculated barriers found (gas phase, no zero-point energy; reactants and products apart; closed-shell steps only)

reactant: C=CC(=N)N.N#CC1(N)NN1
product: C=CC(=N)NC(=N)C1(N)NN1
barrier: 49 ± 3 kJ/mol
reaction energy: -90 ± 3 kJ/mol

reactant: C=CC1CO1.NN
product: C=CC(CO)NN
barrier: 198 ± 2 kJ/mol
reaction energy: -133 ± 2 kJ/mol

reactant: C=CC1CO1.NN
product: C[C@@H](NN)[C@H]1CO1
barrier: 204 ± 2 kJ/mol
reaction energy: -91 ± 2 kJ/mol

reactant: C=CC1CO1.NN
product: NNCCC1CO1
barrier: 221 ± 2 kJ/mol
reaction energy: -85 ± 2 kJ/mol

reactant: CC[C@@]1(N)C=C[C@H](C)[C@H](C)O1
product: C/C=C/C=C(/N)CC.CC=O
barrier: 195 ± 3 kJ/mol
reaction energy: 105 ± 3 kJ/mol

reactant: CC[C@@]1(N)C=C[C@H](C)[C@H](C)O1
product: CC/C(N)=C\C=C(\C)C(C)O
barrier: 329 ± 3 kJ/mol
reaction energy: 45 ± 3 kJ/mol

reactant: CC[C@@]1(N)C=C[C@H](C)[C@H](C)O1
product: CC[C@@]12N[C@@H]1C[C@H](C)[C@H](C)O2
barrier: 339 ± 3 kJ/mol
reaction energy: 61 ± 3 kJ/mol

reactant: CC[C@@]1(N)C=C[C@H](C)[C@H](C)O1
product: C=C[C@H](C)[C@H](C)OC(=N)CC
barrier: 343 ± 9 kJ/mol
reaction energy: 36 ± 3 kJ/mol

reactant: CC[C@@]1(N)C=C[C@H](C)[C@H](C)O1
product: C=C[C@H](C)[C@H](C)O/C(N)=C\C
barrier: 380 ± 3 kJ/mol
reaction energy: 92 ± 3 kJ/mol

reactant: CC[C@@]1(N)C=C[C@H](C)[C@H](C)O1
product: C=COC(N)(/C=C\CC)CC
barrier: 481 ± 3 kJ/mol
reaction energy: 117 ± 3 kJ/mol